Isomers by computed energy, kcal/mol (electronic energies, gas phase; best shapes found; ±0.5 kcal/mol)

CC/N=C(\C)N=C=O  0
CC/C(C)=N/N=C=O  20
C/C=C(\C)NN=C=O  34
CCC1(C)N=NC1=O  40
C=C(CC)/N=N\C=O  53
CC1(/N=N\C=O)CC1  60

N#CC(F)CN  0
[C-]#[N+]C(F)CN  17
N=CC1(F)CN1  23
NCC1=NC1F  31
NCC1(F)C=N1  33
F[C@]12CN[C@H]1N2  43

O=C(O)c1ccc(O)cc1  0
O=C1C=CC(C(=O)O)=CC1  20
O=C1OC12C=CC(O)=CC2  60

C=C1C=C1C(=O)Cl  0
O=C(Cl)C1=CC=C1  1
O=C(Cl)C1=C2CC21  19